Calculated reactions (gas phase, no zero-point energy; relative to separate molecules; closed-shell steps only; machine-learned potential)

C#C[CH:1](O)/C=C/[C:2](=O)[S:3](C)(=O)=[O:4]>>C#C/[C:1](O)=C/C=[C:2]=O.C[S:3](=O)[OH:4]
broken C1-H5, C2-S3; formed O4-H5
barrier 222 ± 4 kJ/mol

CS(=O)(=O)C(=O)/[CH:2]=C/[CH:1](O)[C:3]#[CH:4]>>CS(=O)(=O)C(=O)[C:2]1=C[C:1](O)=[CH:3][CH2:4]1
broken C1-H5, C2-H6; formed C2-C4, C3-H5, C4-H6
barrier 316 ± 4 kJ/mol


CCC(=[S:1])[CH2:2]CPC>>CC/C([SH:1])=[CH:2]\CPC
broken C2-H3; formed S1-H3
barrier 241 ± 2 kJ/mol

CCC(=[S:1])[CH2:2]CPC>>CC/C([SH:1])=[CH:2]/CPC
broken C2-H3; formed S1-H3
barrier 255 ± 2 kJ/mol

CPCCC([CH2:1]C)=[S:2]>>CPCC/C(=[CH:1]/C)[SH:2]
broken C1-H3; formed S2-H3
barrier 264 ± 2 kJ/mol

C[CH2:1][C:2](=S)CC[PH:3]C>>C[CH3:1].C[P:3]1CC[C:2]1=S
broken C1-C2, P3-H4; formed C1-H4, C2-P3
barrier 308 ± 2 kJ/mol

CPC[CH2:3][C:2](=S)[CH2:1]C>>CPC[CH3:3].C[CH:1]=[C:2]=S
broken C1-H4, C2-C3; formed C3-H4
barrier 314 ± 2 kJ/mol


[SiH3]C([S:3][O:2]C(Cl)=[CH2:1])=[CH2:4]>>[SiH3]C(=[S:3])[CH2:4][CH2:1]C(Cl)=[O:2]
broken O2-S3; formed C1-C4
barrier 48 ± 2 kJ/mol

C=[C:1]([Cl:2])[O:3][S:4]C([SiH3])=[CH2:5]>>C=[C:1]=[O:3].[SiH3]C(=[S:4])[CH2:5][Cl:2]
broken C1-Cl2, O3-S4; formed Cl2-C5
barrier 163 ± 2 kJ/mol


O=[C:3]([CH2:2]C(/C=C/CO)=[O:1])[OH:4]>>O=[C:3]=[O:4].OC/C=C/C([OH:1])=[CH2:2]
broken C2-C3, O4-H5; formed O1-H5
barrier 109 ± 2 kJ/mol

O=C(O)CC(/C=C/[CH2:1]O)=[O:2]>>O=C(O)C/C(=C/C=[CH:1]\O)[OH:2]
broken C1-H3; formed O2-H3
barrier 251 ± 2 kJ/mol

O=C(O)CC(/C=C/[CH2:1]O)=[O:2]>>O=C(O)C/C(=C/C=[CH:1]/O)[OH:2]
broken C1-H3; formed O2-H3
barrier 269 ± 2 kJ/mol

O=C(CC(=O)[OH:3])/[CH:2]=[CH:1]/CO>>O=C1CC(=O)[O:3][CH:2]1[CH2:1]CO
broken O3-H4; formed C1-H4, C2-O3
barrier 271 ± 2 kJ/mol

O=C(CC(=O)[OH:3])/[CH:2]=[CH:1]/CO>>O=C1CC(=O)[O:3][CH:1](CO)[CH2:2]1
broken O3-H4; formed C1-O3, C2-H4
barrier 280 ± 2 kJ/mol

O=C(/C=C/CO)[CH2:1][C:2](=O)[OH:3]>>O=C(/C=C/CO)[CH:1]=[C:2]=O.[OH2:3]
broken C1-H4, C2-O3; formed O3-H4
barrier 284 ± 2 kJ/mol


C[C@@H](O)[C@H](F)[N:1](S)C[SH:2]>>CC(O)C(F)[NH+:1](S)C[S-:2]
broken S2-H3; formed N1-H3
barrier 148 ± 3 kJ/mol

C[C@@H](O)[C@H](F)[N:1](C[SH:3])[SH:2]>>CC(O)C(F)[NH+:1](C[SH:3])[S-:2]
broken S2-H4, S3-H5; formed N1-H5, S3-H4
barrier 169 ± 3 kJ/mol

F[C@H](N(S)CS)[C@@H:2]([CH3:1])[OH:3]>>FC(N(S)CS)[CH:2]=[CH2:1].[OH2:3]
broken C1-H4, C2-O3; formed O3-H4
barrier 306 ± 3 kJ/mol

C[C@@H:1](O)[C@H:2]([F:3])[N:4](CS)[SH:5]>>C/[C:1](O)=[CH:2]/[NH+:4](CS)[S-:5].[FH:3]
broken C1-H6, C2-F3, S5-H7; formed F3-H7, N4-H6
barrier 349 ± 3 kJ/mol

C[C@@H:1]([OH:2])[C@H:3](F)N(S)CS>>C/[CH:1]=[C:3](/F)N(S)CS.[OH2:2]
broken C1-O2, C3-H4; formed O2-H4
barrier 368 ± 3 kJ/mol


N#C[B:1]1CO1.O=CC(S)=[O:2]>>N#C[B-:1]1([O:2]C(=[SH+])C=O)CO1
formed B1-O2
barrier -7 ± 3 kJ/mol

N#C[B:1]1O[CH2:2]1.O=C(C=[O:3])[SH:4]>>N#C[B-:1]1(O[CH3:2])[O+:3]=CC(=O)[S:4]1
broken B1-C2, S4-H5; formed B1-O3, B1-S4, C2-H5
barrier 76 ± 3 kJ/mol


CSC(/C=[CH:1]/CO)=[O:2]>>CSC1=C[CH:1](CO)[O:2]1
formed C1-O2
barrier 231 ± 2 kJ/mol

O=[C:2](/C=[CH:1]/CO)[S:3][CH3:4]>>O=[C:2]=C[CH2:1]CO.[S:3]=[CH2:4]
broken C2-S3, C4-H5; formed C1-H5
barrier 250 ± 2 kJ/mol

CSC(=O)/[CH:3]=[CH:2]/C[OH:1]>>CSC(=O)[CH2:3][CH:2]1C[O:1]1
broken O1-H4; formed O1-C2, C3-H4
barrier 283 ± 2 kJ/mol

CSC(=O)/C=[CH:3]/[CH2:1][OH:2]>>CSC(=O)C=[C:3]=[CH2:1].[OH2:2]
broken C1-O2, C3-H4; formed O2-H4
barrier 324 ± 2 kJ/mol


CCC[CH:1](C=[O:2])[S:3][CH3:4]>>CCC/[CH:1]=C/[OH:2].[S:3]=[CH2:4]
broken C1-S3, C4-H5; formed O2-H5
barrier 198 ± 2 kJ/mol

CS[CH:3](C=[O:4])[CH2:2][CH2:1]C>>CS/[CH:3]=C/[OH:4].C[CH:1]=[CH2:2]
broken C1-H5, C2-C3; formed O4-H5
barrier 259 ± 2 kJ/mol

CCC[CH:1]([CH:2]=[O:3])[S:4]C>>CCC[C-:1]1[CH:2]([OH:3])[S+:4]1C
broken C1-H5; formed C2-S4, O3-H5
barrier 301 ± 2 kJ/mol

CCC[CH:1](C=[O:2])SC>>CCC/[C:1](=C\[OH:2])SC
broken C1-H3; formed O2-H3
barrier 306 ± 2 kJ/mol

CSC(CC[CH3:1])[CH:2]=[O:3]>>CS[C@H]1CC[CH2:1][C@H:2]1[OH:3]
broken C1-H4; formed C1-C2, O3-H4
barrier 346 ± 2 kJ/mol


C[NH:1][S:2][CH:3](C)C>>C[NH+:1]([S-:2])[CH:3](C)C
broken S2-C3; formed N1-C3
barrier 251 ± 9 kJ/mol

CC(C)[S:3][NH:2][CH3:1]>>CC(C)[SH:3].[CH2:1]=[NH:2]
broken C1-H4, N2-S3; formed S3-H4
barrier 281 ± 9 kJ/mol

CC(C)[S:3][NH:2][CH3:1]>>CC(C)[S-:3].[CH2:1]=[NH2+:2]
broken C1-H4, N2-S3; formed N2-H4
barrier 354 ± 2 kJ/mol


C[C@H]1[C@@H:1]([OH:2])[C@H:3]1[C@@:4](C)([Br:5])[N:6]=O>>CC([CH:1]=[O:2])/[CH:3]=[C:4](/C)[NH+:6]([O-])[Br:5]
broken C1-C3, O2-H7, C4-Br5; formed Br5-N6, N6-H7
barrier 119 ± 3 kJ/mol

C[C@](Br)(N=O)[C@H:3]1[C@@H:1](C)[C@H:2]1O>>CC(Br)(N=O)/[CH:3]=[C:2](/O)[CH2:1]C
broken C1-C3, C2-H4; formed C1-H4
barrier 259 ± 3 kJ/mol


CCN[NH:1][C:2](O)(CC)[S:3]C>>CCN/[N:1]=[C:2](\O)CC.C[SH:3]
broken N1-H4, C2-S3; formed S3-H4
barrier 138 ± 3 kJ/mol


CC[C@:1]1([NH2:2])[C@](C)(Cl)C=C[NH:3]1>>CC[C:1]1=[N:3]C=CC1(C)Cl.[NH3:2]
broken C1-N2, N3-H4; formed N2-H4
barrier 202 ± 3 kJ/mol

CC[C@:1]1(N)[C@](C)(Cl)[CH:3]=C[NH:2]1>>CC[C@:1]1(N)[C@](C)(Cl)[C@H:3]1C=[NH:2]
broken C1-N2; formed C1-C3
barrier 228 ± 3 kJ/mol

CC[C@:1]1([NH2:2])[C@](C)(Cl)C=C[NH:3]1>>CC[C:1](C(C)(Cl)/C=C\[NH2:3])=[NH:2]
broken C1-N3, N2-H4; formed N3-H4
barrier 249 ± 3 kJ/mol